Reactions found by calculation (gas phase, electronic energies; reactants and products apart; from a machine-learned potential)

C=C(C)[CH:3]=[CH2:4].CO[CH2:1][SH:2] → C=C(C)[CH2:3][CH3:4].CO[CH:1]=[S:2] (exchange): broken C1–H5, S2–H6; formed H5–C4, H6–C3; ΔE = -13 ± 1 kcal/mol, activation energy 38 ± 1 kcal/mol

CC(C=[CH2:3])=[CH2:2].SCO[CH3:1] → C/C(=C/[CH3:3])[CH2:2][CH2:1]OCS (addition): broken C1–H4; formed C1–C2, H4–C3; ΔE = -22 ± 1 kcal/mol, activation energy 52 ± 2 kcal/mol

C=C(C)[CH:2]=[CH2:3].COC[SH:1] → C=C(C)[CH2:2][CH2:3][S:1]COC (addition): broken S1–H4; formed S1–C3, H4–C2; ΔE = -19 ± 1 kcal/mol, activation energy 57 ± 1 kcal/mol

CC(C=[CH2:3])=[CH2:2].SCO[CH3:1] → CC(=C[CH2:3][CH2:1]OCS)[CH3:2] (addition): broken C1–H4; formed C1–C3, H4–C2; ΔE = -23 ± 1 kcal/mol, activation energy 61 ± 1 kcal/mol